Isomers by computed energy, kJ/mol (gas phase, no zero-point energy; best shapes found; from a machine-learned potential, ±1.8 kJ/mol)

isomer,energy
NC1=CCCB1,0
NC1BC=CC1,39
N=C1BCCC1,40
[NH2+]=C1[BH-]=CCC1,43
C=CBC(=C)N,78

---

isomer,energy
CC(C)C1CCC1=O,0
CCC(=C=O)C(C)C,13
C=C(O)C(=C)C(C)C,30
CC(C)C1=C(O)CC1,59